Computed activation energies (electronic energies, gas phase; relative to separate molecules; closed-shell steps only; from a machine-learned potential)

Start: COCCC(Cl)C=O

| product | barrier (kcal/mol) | kind |
|---|---|---|
| COC/C=C/C=O.Cl | 60 ± 1 | loss of hydrogen chloride |
| COCCCC(=O)Cl | 71 ± 1 |  |
| COCC/C(Cl)=C\O | 73 ± 1 | [1,3] hydrogen shift |
| COCCC=C=O.Cl | 75 ± 1 | loss of hydrogen chloride |

Start: [C-]#[N+]CC(N)=O

| product | barrier (kcal/mol) | kind |
|---|---|---|
| N#CCC(N)=O | 40 ± 1 | [1,2] shift of a group |
| [C-]#[N+]CC(=N)O | 48 ± 1 | [1,3] hydrogen shift |
| NC(=O)C1C=N1 | 60 ± 1 |  |
| [C-]#[N+]/C=C(\N)O | 62 ± 1 | [1,3] hydrogen shift |
| O=C1CN=CN1 | 63 ± 1 |  |
| NC(=O)C1=NC1 | 68 ± 1 |  |

Start: [C-]#[N+]CC(F)F

| product | barrier (kcal/mol) | kind |
|---|---|---|
| N#CCC(F)F | 40 ± 1 | [1,2] shift of a group |
| FC(F)C1C=N1 | 64 ± 1 |  |
| C=CF.N#CF | 77 ± 1 |  |
| [C-]#[N+]C(F)CF | 90 ± 1 |  |
| [C-]#[N+]C(C)(F)F | 99 ± 1 |  |
| FC(F)C1[C]N1 | 104 ± 1 |  |

Start: CCC1(CN)C(C)=CN1C

| product | barrier (kcal/mol) | kind |
|---|---|---|
| CC/C(CN)=C(C)/C=N/C | 27 ± 1 | ring opening |
| CC/C(CN)=C(C)\C=N\C | 32 ± 1 | ring opening |
| C=N.CCC1=C(C)CN1C | 58 ± 1 |  |
| C=C.CC1=C(CN)N(C)C1 | 64 ± 1 | loss of ethylene |
| C=N.CCC1=C(C)[CH-][NH+]1C | 70 ± 1 |  |
| C/C=C(\CN)C(C)/C=N/C | 74 ± 1 |  |

Start: CC(Cl)c1cccs1

| product | barrier (kcal/mol) | kind |
|---|---|---|
| C=Cc1cccs1.Cl | 48 ± 1 | loss of hydrogen chloride |
| Cl[C@@H]1C[C@@]12C=CCS2 | 90 ± 1 |  |
| C/C(Cl)=C1/C=CCS1 | 93 ± 1 | [1,5] hydrogen shift |
| CC(Cl)=C=C/C=C\S | 95 ± 1 |  |
| C=C=CC(=S)C(C)Cl | 107 ± 1 |  |

Start: C=C(C)/C=C/Br.C=CC1(P)CO1

| product | barrier (kcal/mol) | kind |
|---|---|---|
| CC1=C[C@@H](Br)C[C@@H]([C@@]2(P)CO2)C1 | 23 ± 1 | [4+2] cycloaddition |
| C=CC1(PC/C(C)=C\CBr)CO1 | 36 ± 2 | addition |
| CC(=C=CBr)C[C@@H](C)[C@@]1(P)CO1 | 47 ± 1 | addition |
| C=C[C@@]1(P)O[C@H]1C/C(C)=C\CBr | 63 ± 2 | addition |